Calculated reactions, lowest barriers found (gas phase, no zero-point energy; reactants and products apart; closed-shell steps only)

# COC1CPC1=O
→ COC1(C=O)CP1: barrier 204 ± 2 kJ/mol, ΔE = 13 ± 2 kJ/mol
→ C=COC.O=C=P: barrier 211 ± 2 kJ/mol, ΔE = 61 ± 2 kJ/mol
→ COC1CP1.[C-]#[O+]: barrier 227 ± 9 kJ/mol, ΔE = 30 ± 2 kJ/mol
→ COC1CP1C=O: barrier 261 ± 9 kJ/mol, ΔE = 24 ± 2 kJ/mol
→ COC1CP=C1O: barrier 262 ± 2 kJ/mol, ΔE = 23 ± 2 kJ/mol
→ C=PC(=O)COC: barrier 276 ± 2 kJ/mol, ΔE = 37 ± 2 kJ/mol
→ COCCP=C=O: barrier 346 ± 2 kJ/mol, ΔE = -19 ± 2 kJ/mol
→ CO[C]C1(O)CP1: barrier 388 ± 2 kJ/mol, ΔE = 211 ± 2 kJ/mol

# CCC(O)CCSC
→ C/C=C/CCSC.O: barrier 296 ± 2 kJ/mol, ΔE = 53 ± 2 kJ/mol
→ CC/C=C/CSC.O: barrier 298 ± 2 kJ/mol, ΔE = 49 ± 2 kJ/mol
→ C.CCC(O)/C=C/S: barrier 374 ± 9 kJ/mol, ΔE = 78 ± 2 kJ/mol
→ CCC=O.CCSC: barrier 374 ± 2 kJ/mol, ΔE = 54 ± 2 kJ/mol
→ CC.CSCCC=O: barrier 375 ± 2 kJ/mol, ΔE = 57 ± 2 kJ/mol

# C#CC(N)C=O.OC1C=C(Br)C1
→ NC(=C=C[C@H]1[C@H](Br)C[C@@H]1O)C=O: barrier 125 ± 4 kJ/mol, ΔE = -182 ± 4 kJ/mol
→ N[C@@H](C=O)/C=C/[C@@H]1C(Br)=C[C@@H]1O: barrier 134 ± 4 kJ/mol, ΔE = -161 ± 4 kJ/mol
→ N[C@@H](C=O)/C=C/[C@]1(Br)C=C(O)C1: barrier 170 ± 4 kJ/mol, ΔE = -195 ± 4 kJ/mol
→ C#C[C@@H](N)[C@H](O)[C@]1(Br)C=C(O)C1: barrier 187 ± 4 kJ/mol, ΔE = -106 ± 4 kJ/mol
→ C=C(O[C@@H]1C=C(Br)C1)[C@@H](N)C=O: barrier 224 ± 4 kJ/mol, ΔE = -152 ± 4 kJ/mol

# C[C@@H]1CC=C[C@@H](NO)C1
→ CC1CC=CC(=N)C1.O: barrier 248 ± 3 kJ/mol, ΔE = -132 ± 3 kJ/mol
→ C[C@H]1C[C@H]2C[C@@H](C1)ON2: barrier 331 ± 3 kJ/mol, ΔE = -34 ± 3 kJ/mol
→ C[C@@H]1CC=C[C@@H](O)NC1: barrier 368 ± 3 kJ/mol, ΔE = -102 ± 3 kJ/mol

# CC1(Cl)CP1BN=O
→ C=C(C)Cl.[O-][N+]1=PB1: barrier 113 ± 2 kJ/mol, ΔE = 55 ± 2 kJ/mol
→ C/C(CCl)=P/BN=O: barrier 208 ± 9 kJ/mol, ΔE = 11 ± 2 kJ/mol
→ CC1=CP1BN=O.Cl: barrier 283 ± 9 kJ/mol, ΔE = 108 ± 2 kJ/mol

# C1=CC2=C(C1)C2.NC(=O)CCl
→ NC(=O)[C@@H](Cl)[C@]12C=CC[C@H]1C2: barrier 108 ± 9 kJ/mol, ΔE = -308 ± 3 kJ/mol
→ N/C(=C\Cl)OC1CC2=C(C2)C1: barrier 189 ± 3 kJ/mol, ΔE = 33 ± 3 kJ/mol
→ N/C(=C\Cl)OC1CCC2=C1C2: barrier 193 ± 3 kJ/mol, ΔE = 39 ± 3 kJ/mol

# CCC(=N)NO.CP/C=C1/CO1
→ CCC(=N)NOC1(CPC)CO1: barrier 172 ± 4 kJ/mol, ΔE = -115 ± 4 kJ/mol

# C=C(O)/C(C)=C(\N)C(O)P
→ C/C(O)=C(/C)C(=N)C(O)P: barrier 99 ± 3 kJ/mol, ΔE = -28 ± 3 kJ/mol
→ C=C(O)[C@@H](C)[C@@]1(N)P[C@@H]1O: barrier 166 ± 3 kJ/mol, ΔE = -4 ± 3 kJ/mol
→ C=C(O)/C(C)=C(\N)C=P.O: barrier 217 ± 3 kJ/mol, ΔE = 20 ± 3 kJ/mol